Calculated reactions (gas phase, no zero-point energy; ±0.7 kcal/mol)

reactant: CS(C=C=[CH:1]CC(F)F)=[O:2]
product: C[S+](C=C=[C-:1]CC(F)F)[OH:2]
bonds: broken C1–H3; formed O2–H3
barrier: 42.1 kcal/mol
reaction energy: 21.9 kcal/mol

reactant: CS([CH:1]=C=CCC(F)F)=[O:2]
product: C[S+]([C:1]#C[CH-]CC(F)F)[OH:2]
bonds: broken C1–H3; formed O2–H3
barrier: 45.7 kcal/mol
reaction energy: 30.8 kcal/mol

reactant: FC(F)CC=C=CS([CH3:1])=[O:2]
product: FC(F)CC=C=C[S+]([CH2-:1])[OH:2]
bonds: broken C1–H3; formed O2–H3
barrier: 53.0 kcal/mol
reaction energy: 30.6 kcal/mol

reactant: CS(C=[C:1]=C[CH2:2]C(F)F)=[O:3]
product: C[S+](/C=[C:1]1/[CH-][CH:2]1C(F)F)[OH:3]
bonds: broken C2–H4; formed C1–C2, O3–H4
barrier: 70.0 kcal/mol
reaction energy: 34.5 kcal/mol

reactant: C[S:3](C=[C:1]=[CH:2]CC(F)F)=[O:4]
product: C[S:3]/C=[CH:1]\[C:2](CC(F)F)=[O:4]
bonds: broken C2–H5, S3–O4; formed C1–H5, C2–O4
barrier: 71.9 kcal/mol
reaction energy: -43.0 kcal/mol

reactant: CS(=O)C=[C:1]=C[CH2:2]C(F)F
product: CS(=O)/C=[CH:1]\C=[CH:2]/C(F)F
bonds: broken C2–H3; formed C1–H3
barrier: 72.6 kcal/mol
reaction energy: -8.6 kcal/mol